[3,3] sigmatropic shift: 6 computed examples (gas phase, electronic energies)

barrier, reaction energy in kcal/mol
C#CCC(C=C)NC=C → C#CC/C=C/CCC=N: 34.2 ± 0.6, -6.6 ± 0.6
C=C(Cl)/C(=N\C)OC#CC → CN=C=C(Cl)CC(C)=C=O: 30.4 ± 0.7, -23.6 ± 0.7
C=CNC(C=C)SC → CS/C=C/CCC=N: 36.2 ± 0.6, -8.5 ± 0.6
C=CC(N/C=C/CC)c1cccs1 → CCC(C=N)C/C=C/c1cccs1: 38.0 ± 0.9, -11.2 ± 0.9
C=NCC/C=C\O → C=CC(O)CN=C: 35.8 ± 0.5, 5.3 ± 0.5
S=C=C1SNC1=S → N=C1SC(=S)C1=S: 29.7 ± 2.1, -21.1 ± 0.5